Hydrogen shift, calculated (electronic energies, gas phase; closed-shell steps only; ±0.8 kcal/mol)

(barrier, reaction energy; kcal/mol)
- C#CC/C([O-])=C/c1ccncc1 → C#CC/C(O)=C/c1c[c-]ncc1: 98.0, 65.4
- COc1ccc(/C=C(/C)[O-])cc1 → COc1[c-]cc(/C=C(/C)O)cc1: 84.9, 41.4
- [O-]/C(=C\c1ccccc1)CCl → O/C(=C\c1c[c-]ccc1)CCl: 94.0, 56.2
- C=C([O-])Cc1ccncc1 → C=C(O)Cc1c[c-]ncc1: 80.6, 47.1
- C/C([O-])=C/c1cccs1 → C/C(O)=C/c1c[c-]cs1: 92.4, 43.6
- CC[C@]1(F)[C@H](Cl)CN1C(C)C → CCC1(F)[C-](Cl)C[NH+]1C(C)C: 79.1, 57.1
- C=NON1CC(=N)CC1=O → C=NO[NH+]1CC(=N)C=C1[O-]: 73.2, 27.9
- Cc1ccc(C/C([O-])=C\F)cc1 → Cc1[c-]cc(C/C(O)=C\F)cc1: 80.1, 40.8
- O=C=CC1BCOC1 → O=C=CC1[BH2-]C[O+]=C1: 36.7, 22.2
- C=C([O-])Cc1ccc(F)cc1 → C=C(O)Cc1c[c-]c(F)cc1: 75.5, 31.5